Calculated reactions, lowest barriers found (gas phase, no zero-point energy; relative to separate molecules; products apart, ions in contact; closed-shell steps only; from a machine-learned potential)

From CCN/C(C)=N/C(Br)=N/O

| product | barrier (kJ/mol) | reaction energy (kJ/mol) |
|---|---|---|
| Br.C=C(N=C=NO)NCC | 179 ± 3 | 174 ± 3 |

From CC1CC=NC=C1O

| product | barrier (kJ/mol) | reaction energy (kJ/mol) |
|---|---|---|
| CC1=C(O)C=NCC1 | 188 ± 2 | 2 ± 2 |
| C[C@H]1C=CN=C[C@H]1O | 190 ± 2 | 26 ± 2 |
| CC1CC=NCC1=O | 250 ± 2 | -30 ± 2 |
| O[C@]12C=NCC[C@H]1C2 | 253 ± 3 | 55 ± 2 |
| CC1CC=C(O)C=N1 | 272 ± 2 | 1 ± 2 |
| CC1CCN=CC1=O | 296 ± 2 | -31 ± 2 |
| CCC/C=N\C=C=O | 371 ± 2 | 81 ± 2 |

From C=C(C=N)C(C)=C=O

| product | barrier (kJ/mol) | reaction energy (kJ/mol) |
|---|---|---|
| CC1=C(C=N)CC1=O | 135 ± 2 | 9 ± 2 |
| C=C1C(=O)NC=C1C | 258 ± 2 | -120 ± 2 |

From CSC(=N)N(C)F

| product | barrier (kJ/mol) | reaction energy (kJ/mol) |
|---|---|---|
| C=NC(=N)SC.F | 203 ± 2 | -136 ± 2 |
| CSC1=[NH+]N1C.[F-] | 232 ± 2 | 209 ± 2 |
| CNF.CSC#N | 241 ± 2 | 56 ± 2 |
| C/N=C(/NF)SC | 244 ± 9 | 19 ± 2 |
| C=[S+]C(=N)[N-]C.F | 270 ± 9 | 53 ± 2 |
| CN(F)C#N.CS | 280 ± 2 | 102 ± 2 |
| CNC(=S)N(C)F | 281 ± 2 | -39 ± 2 |

From COC=C=NN.OC/N=C/S

| product | barrier (kJ/mol) | reaction energy (kJ/mol) |
|---|---|---|
| CO/C=C(\NN)N(C=S)CO | 63 ± 3 | -179 ± 3 |
| COC/C(=N/N)N(C=S)CO | 124 ± 3 | -209 ± 3 |
| COC/C(=N\N)OC/N=C/S | 193 ± 3 | -158 ± 3 |

From COC1=C(OC)NCC1

| product | barrier (kJ/mol) | reaction energy (kJ/mol) |
|---|---|---|
| COC1=[NH+][CH-]CC1OC | 256 ± 3 | 131 ± 3 |
| C=[NH+][C-](OC)C(=C)OC | 299 ± 9 | 134 ± 3 |
| COC1=C([OH+]C)[N-]CC1 | 325 ± 3 | 287 ± 3 |
| CO[C@H]1N2CC[C@@]12OC | 329 ± 9 | 107 ± 3 |